Loss of acetylene, calculated (electronic energies, gas phase; products apart; closed-shell steps only)

(reaction energy, barrier; kcal/mol)
C=CC(O)(C#CN)CC>>C#C.CCC(O)=C=CN  32.8 ± 0.7  64.7 ± 0.6
C=CC(O)C#CSCC>>C#C.CCSC=C=CO  35.8 ± 0.6  68.0 ± 0.6
C=C=C(C=C)C1CC1>>C#C.CC#CC1CC1  39.8 ± 0.3  74.4 ± 0.4
C#CP(CC)NC>>C#C.CC/P=N\C  34.4 ± 0.5  76.4 ± 0.5
C#CP(CC)NC>>C#C.CC/P=N/C  34.4 ± 0.5  77.2 ± 0.5
C=CCC(=O)NO[SiH](C)C>>C#C.C=C(O)NO[SiH](C)C  58.5 ± 0.7  81.5 ± 0.7
C#C[C@@](C)(N=C)[C@H](N)COC>>C#C.C=N/C(C)=C(\N)COC  15.1 ± 0.8  81.5 ± 0.8